[3,3] sigmatropic shift, calculated (gas phase, no zero-point energy; machine-learned potential, ±0.7 kcal/mol)

(barrier, reaction energy; kcal/mol)
- CC1=C2CSC(=C=O)OC12 → C=C1[C@H]2OC(=S)C(=O)[C@@]12C: 19.8, -31.6
- C/N=C(\SC=O)C1=C(C)N1 → CN=C=C1NC1(C)OC=S: 28.4, -3.4
- CC1=C2CSC(=C=O)OC12 → CC1=CC12CSC(=O)C2=O: 33.1, -38.6
- C=C=CSC(=N)CC → C#CCNC(=S)CC: 36.4, -4.5
- C=N[C@H]1OC=N[C@@H]1C → CC1C=NCN1C=O: 46.3, -15.2
- CC(F)=C=C(C)C(=O)C#N → CC#CC(C)(F)N=C=C=O: 48.7, +46.3